Loss of hydrogen fluoride, calculated (gas phase, electronic energies; products apart; closed-shell steps only; from a machine-learned potential, ±0.6 kcal/mol)

(barrier, reaction energy; kcal/mol)
CN1NC(F)C=CO1>>CN1N=CC=CO1.F  44  8
C/C(Cl)=C(\F)C1=C(N)COC1>>CC(Cl)=C=C1COCC1=N.F  43  26
N=C(N)CF>>F.N=C1CN1  66  42
CC(C)(C)C(C)(F)S>>CC(=S)C(C)(C)C.F  43  11
N=C1C(=O)PCC=C1F>>C#CCPC(=O)C#N.F  100  37
C[C@@H]1[C@H](F)C=C(Br)[C@H]1N>>CC1C=CC(Br)=C1N.F  55  6